[4+2] cycloaddition: 15 computed examples (gas phase, electronic energies; relative to separate molecules; from a machine-learned potential, ±0.7 kcal/mol)

(reaction energy; kcal/mol)
- C1=C(C2=NSS2)O1.C=C/C=C1\CS1 → C1=C[C@]2(CS2)[C@@H]2O[C@]2(C2=NSS2)C1: -109
- C=C(F)/N=C\F.CC(=O)N1C=N1 → CC(=O)N1[C@H]2CC(F)=N[C@@H](F)N21: -63
- C#CC(N)=O.C=CC(=C)C → CC1=CCC=C(C(N)=O)C1: -65
- C=C/N=C/CF.C=CC#CCl → C=CN1C(Cl)=C=CCC1CF: -23
- C#Cc1ccncc1.C=CC(=C)OC → COC1=CCC=C(c2ccncc2)C1: -60
- C#CBr.C=C/C=C\OC → COC1C=CCC(Br)=C1: -65
- C#CCC.C=C/C=C/OC → CCC1=CC(OC)C=CC1: -53
- C#CN.c1cc[nH]c1 → NC1=C[C@H]2C=C[C@@H]1N2: -10
- C#CC(C)=O.O=P(O)(O)O → CC1=C=COP(O)(O)(O)O1: 28
- C#Cc1ccc(C(F)(F)F)cc1.C=CC=C → C#CC1=CC=C(C(F)(F)F)[C@H]2CC=CC[C@@H]12: -12
- C#CC=C.c1c[nH]cn1 → C1=CC[C@H]2N=CN[C@H]2C=1: 0
- C#Cc1ccccc1.C=CC=C → C#CC1=CC=C[C@H]2CC=CC[C@@H]12: -10
- C#CC#CC.c1cc[nH]c1 → CC1=C=C=C[C@H]2NC=C[C@@H]12: 18
- C#CN(C)C.Nc1ccccc1 → CN(C)C1=C[C@H]2C=C[C@@H]1C=C2N: -10
- C#CCl.c1ccncc1 → ClC1=CC2C=CN1C=C2: 2